Lowest calculated barriers found (gas phase, no zero-point energy; reactants and products apart; closed-shell steps only; ±2 kJ/mol)

From Cc1coc(=N)o1.N=CSO
1. Cc1coc(=N)o1.NC=S=O; activation energy 252 kJ/mol, ΔE -19 kJ/mol

---

From CPCC(O)(O)S
1. CPCC(=O)O.S; activation energy 135 kJ/mol, ΔE -35 kJ/mol
2. CPCC(O)=S.O; activation energy 148 kJ/mol, ΔE 2 kJ/mol
3. CPCC(=O)S.O; activation energy 171 kJ/mol, ΔE -13 kJ/mol
4. CP/C=C(\O)S.O; activation energy 273 kJ/mol, ΔE 53 kJ/mol
5. CPC.OC(O)=S; activation energy 307 kJ/mol, ΔE -2 kJ/mol

---

From CB(C)[C@](C)(CN)[C@@](C)(N)S
1. CB(C)[C@](C)(CN)[C@@](C)([NH3+])[S-]; activation energy 132 kJ/mol, ΔE 69 kJ/mol
2. C=C(CN)C(C)(N)S.CBC; activation energy 170 kJ/mol, ΔE 130 kJ/mol